[1,2] shift of a group, calculated (gas phase, no zero-point energy; closed-shell steps only)

reaction energy in kcal/mol
CCC(F)(P)COC → CCC(COC)=[PH2]F: 4.3 ± 0.6
C=CC(C)OP → C=CC(C)[PH2]=O: -17.9 ± 0.4
CC1=C(N=O)NC1=N → Cc1[nH+][c-][nH]c1N=O: -21.4 ± 2.1
CP1COC1(Cl)N=O → CP1COC(Cl)=[N+]1[O-]: -18.9 ± 0.6
NC(Br)C#CC(=O)C(=O)F → [NH2+]=CC(Br)=C=C([O-])C(=O)F: 13.3 ± 0.7